Calculated reaction energies (gas phase, electronic energies; relative to separate molecules; ±0.5 kcal/mol)

# C=C(C)C=O.CS
* CSC/C(C)=C\O, energy change -13.4 kcal/mol
* C=C(C)C(O)SC, energy change -11.5 kcal/mol
* CSCC(C)C=O, energy change -17.6 kcal/mol